Computed reactions, easiest found (gas phase, electronic energies; reactants and products apart; closed-shell steps only)

Reactant: C=C1NN[C@@H](S)C[C@@]1(N)Cl
Product: C=C1N[NH2+][C@@H]([S-])C[C@@]1(N)Cl
Barrier: 33.2 ± 0.7 kcal/mol
Reaction energy: +19.2 ± 0.7 kcal/mol

Reactant: C=C1NN[C@@H](S)C[C@@]1(N)Cl
Product: C=C1NNC(S)CC1=N.Cl
Barrier: 35.5 ± 0.7 kcal/mol
Reaction energy: +14.8 ± 0.7 kcal/mol

Reactant: C=C1NN[C@@H](S)C[C@@]1(N)Cl
Product: CC(=N)C(N)(Cl)CC(=N)S
Barrier: 49.2 ± 0.7 kcal/mol
Reaction energy: -20.2 ± 0.7 kcal/mol

Reactant: C=C1NN[C@@H](S)C[C@@]1(N)Cl
Product: CC1=NN[C@@H](S)C[C@@]1(N)Cl
Barrier: 57.5 ± 0.7 kcal/mol
Reaction energy: -15.0 ± 0.7 kcal/mol

Reactant: C=C1NN[C@@H](S)C[C@@]1(N)Cl
Product: C=C(NNC=S)C(C)(N)Cl
Barrier: 87.5 ± 0.7 kcal/mol
Reaction energy: +2.7 ± 0.7 kcal/mol

Reactant: CC(=O)C[C@@H]1CC[C@@H]1P(C)C
Product: C/C(O)=C/[C@@H]1CC[C@@H]1P(C)C
Barrier: 75.1 ± 0.8 kcal/mol
Reaction energy: +10.9 ± 0.8 kcal/mol

Reactant: CCO[SiH](O)S
Product: CCO[SiH]([OH2+])[S-]
Barrier: 36.5 ± 0.4 kcal/mol
Reaction energy: +29.3 ± 0.4 kcal/mol

Reactant: CCO[SiH](O)S
Product: CCO[SiH]([O-])[SH2+]
Barrier: 49.5 ± 0.4 kcal/mol
Reaction energy: +45.5 ± 0.4 kcal/mol

Reactant: CCO[SiH](O)S
Product: CCO[Si](=O)S.[H][H]
Barrier: 60.8 ± 0.4 kcal/mol
Reaction energy: +40.3 ± 0.4 kcal/mol

Reactant: CCO[SiH](O)S
Product: C=C.O[SiH](O)S
Barrier: 68.2 ± 0.4 kcal/mol
Reaction energy: +15.4 ± 0.4 kcal/mol

Reactant: CC([SiH3])C(C)(C)F
Product: CC=C(C)C.F[SiH3]
Barrier: 28.8 ± 0.5 kcal/mol
Reaction energy: -17.1 ± 0.5 kcal/mol

Reactant: CC([SiH3])C(C)(C)F
Product: CC(C)=C(C)[SiH3].F
Barrier: 55.7 ± 0.5 kcal/mol
Reaction energy: +16.2 ± 0.5 kcal/mol

Reactant: CC([SiH3])C(C)(C)F
Product: C=C(C)C(C)[SiH3].F
Barrier: 57.6 ± 0.5 kcal/mol
Reaction energy: +16.6 ± 0.5 kcal/mol

Reactant: C#C/C=C\CC
Product: C=C=C/C=C/C
Barrier: 48.8 ± 0.3 kcal/mol
Reaction energy: -2.4 ± 0.2 kcal/mol

Reactant: C#C/C=C\CC
Product: C=C=CC1CC1
Barrier: 67.3 ± 2.0 kcal/mol
Reaction energy: +8.7 ± 0.2 kcal/mol

Reactant: C#C/C=C\CC
Product: C=C1C=CCC1
Barrier: 81.8 ± 0.2 kcal/mol
Reaction energy: -30.4 ± 0.2 kcal/mol

Reactant: CC[C@@](N)(OC)[C@H](C)CO
Product: CCC(=N)C(C)CO.CO
Barrier: 53.3 ± 0.7 kcal/mol
Reaction energy: +13.3 ± 0.7 kcal/mol

Reactant: CC[C@@](N)(OC)[C@H](C)CO
Product: CC/C(N)=C(/C)CO.CO
Barrier: 58.0 ± 0.7 kcal/mol
Reaction energy: +16.5 ± 0.7 kcal/mol

Reactant: CC[C@@](N)(OC)[C@H](C)CO
Product: CC/C(OC)=C(\C)CO.N
Barrier: 85.7 ± 0.7 kcal/mol
Reaction energy: +18.9 ± 0.7 kcal/mol

Reactant: CC[C@@](N)(OC)[C@H](C)CO
Product: C=O.CCC(N)(CC)OC
Barrier: 92.7 ± 0.7 kcal/mol
Reaction energy: +18.1 ± 0.7 kcal/mol

Reactant: CC[C@@](N)(OC)[C@H](C)CO
Product: C.CCC(=O)C(C)(N)CO
Barrier: 97.4 ± 0.7 kcal/mol
Reaction energy: -6.7 ± 0.7 kcal/mol

Reactant: CC[C@@](N)(OC)[C@H](C)CO
Product: CC.COC(=N)C(C)CO
Barrier: 98.7 ± 0.7 kcal/mol
Reaction energy: +5.4 ± 0.7 kcal/mol

Reactant: C#CC(=O)N(C)OSC
Product: C#CC(=O)N(C)O.C=S
Barrier: 51.7 ± 0.7 kcal/mol
Reaction energy: +9.1 ± 0.6 kcal/mol

Reactant: C#CC(=O)N(C)OSC
Product: C=C=C=O.C=NOSC
Barrier: 55.0 ± 0.7 kcal/mol
Reaction energy: +27.1 ± 0.6 kcal/mol

Reactant: C#CC(=O)N(C)OSC
Product: C#CC=O.C=NOSC
Barrier: 87.2 ± 0.6 kcal/mol
Reaction energy: +28.2 ± 0.6 kcal/mol

Reactant: C#CC(=O)N(C)OSC
Product: CN1OSCC=C=C1O
Barrier: 95.5 ± 0.6 kcal/mol
Reaction energy: +9.5 ± 0.6 kcal/mol

Reactant: C/C=N/C=C\F.C=C(BC)NO
Product: C=C(NO)B(C)C(CF)/N=C/C
Barrier: 10.3 ± 0.8 kcal/mol
Reaction energy: -30.6 ± 0.8 kcal/mol

Reactant: C/C=N/C=C\F.C=C(BC)NO
Product: C[BH-]1/C(=[NH+]\O)CC(F)C=NC1C
Barrier: 19.1 ± 0.8 kcal/mol
Reaction energy: -29.8 ± 0.8 kcal/mol

Reactant: C/C=N/C=C\F.C=C(BC)NO
Product: C=C(NO)B(C)C(F)/C=N\CC
Barrier: 20.2 ± 0.8 kcal/mol
Reaction energy: -26.1 ± 0.8 kcal/mol

Reactant: C/C=N/C=C\F.C=C(BC)NO
Product: C=C(BC)NOC(C)/N=C\CF
Barrier: 45.5 ± 0.8 kcal/mol
Reaction energy: -12.5 ± 0.8 kcal/mol

Reactant: C=C(CC)N(C)C=O
Product: CC/C(CC=O)=N\C
Barrier: 48.4 ± 0.6 kcal/mol
Reaction energy: +10.4 ± 0.6 kcal/mol

Reactant: C=C(CC)N(C)C=O
Product: C#CCC.C/N=C\O
Barrier: 81.7 ± 0.6 kcal/mol
Reaction energy: +48.5 ± 0.6 kcal/mol

Reactant: C=C(CC)N(C)C=O
Product: C/N=C\O.C=C=CC
Barrier: 84.2 ± 0.6 kcal/mol
Reaction energy: +47.9 ± 0.6 kcal/mol

Reactant: CO[C@@H]1C[C@](C)(C[SiH2]O)N1
Product: C=C(C)CC(N[SiH2]O)OC
Barrier: 40.9 ± 0.7 kcal/mol
Reaction energy: -17.9 ± 0.7 kcal/mol

Reactant: CO[C@@H]1C[C@](C)(C[SiH2]O)N1
Product: CC1(C[SiH2]O)CC=N1.CO
Barrier: 66.2 ± 0.7 kcal/mol
Reaction energy: +20.3 ± 0.7 kcal/mol

Reactant: CO[C@@H]1C[C@](C)(C[SiH2]O)N1
Product: C=COC.CC(=N)C[SiH2]O
Barrier: 68.4 ± 2.1 kcal/mol
Reaction energy: +11.9 ± 0.7 kcal/mol

Reactant: CC(=O)N[C@@H]1CC[C@@H]1Oc1ccccc1
Product: C.O=C=N[C@@H]1CC[C@@H]1Oc1ccccc1
Barrier: 87.4 ± 1.1 kcal/mol
Reaction energy: +17.2 ± 1.1 kcal/mol

Reactant: C=CC[C@@H]1CC[C@H]1OC(C)=O
Product: C=CCC1C=CC1.CC(=O)O
Barrier: 55.4 ± 0.5 kcal/mol
Reaction energy: +22.8 ± 0.5 kcal/mol

Reactant: C=CC[C@@H]1CC[C@H]1OC(C)=O
Product: C=CCC(=C)C(C)OC(C)=O
Barrier: 85.1 ± 2.0 kcal/mol
Reaction energy: -2.8 ± 0.4 kcal/mol